Lowest calculated barriers found (gas phase, electronic energies; reactants and products apart; closed-shell steps only; machine-learned potential)

**CPNC#CN.F[C@H]1O[C@H]1F**
→ CPN/C=C(\N)C(F)C(=O)F: barrier 129 ± 3 kJ/mol, energy change -329 ± 3 kJ/mol
→ CPN[C@]1([C]N)O[C@H](F)[C@@H]1F: barrier 180 ± 3 kJ/mol, energy change -99 ± 3 kJ/mol
→ CP[NH+]=C=C(N)[C@H](F)[C@@H]([O-])F: barrier 190 ± 3 kJ/mol, energy change -14 ± 3 kJ/mol

* * *

**B[C@H](N)/C(C)=C\C[C@@H]1CN1**
→ C/C([BH2-]C=[NH2+])=C/CC1CN1: barrier 45 ± 3 kJ/mol, energy change -4 ± 3 kJ/mol  ([1,2] shift of a group)
→ B[C@H](N)[C@H](C)C=C.C1=NC1: barrier 256 ± 3 kJ/mol, energy change 158 ± 3 kJ/mol
→ B[C@H](N)[C@H](C)[C@@H]1C[C@@H]2CN21: barrier 376 ± 3 kJ/mol, energy change 54 ± 3 kJ/mol

* * *

**O=C1CC2CCC(=C1F)C2**
→ OC1=CC2CCC(=C1F)C2: barrier 310 ± 3 kJ/mol, energy change 45 ± 3 kJ/mol  ([1,3] hydrogen shift)
→ C=C(O)C(F)=C1CC=CC1: barrier 336 ± 3 kJ/mol, energy change -31 ± 3 kJ/mol
→ OC1=C(F)C2=CCC(C2)C1: barrier 342 ± 3 kJ/mol, energy change 71 ± 3 kJ/mol  ([1,5] hydrogen shift)
→ CCC1=C(F)C(=O)C=CC1: barrier 368 ± 3 kJ/mol, energy change -113 ± 3 kJ/mol

* * *

**CC[C@]1([C@H](C)NC)CCO1**
→ C=C(CC)C(C)NC.C=O: barrier 244 ± 3 kJ/mol, energy change 63 ± 3 kJ/mol  (retro-[2+2] cycloaddition)
→ C=C.CCC(=O)C(C)NC: barrier 284 ± 3 kJ/mol, energy change 23 ± 3 kJ/mol  (retro-[2+2] cycloaddition)
→ C.CCC1(/C=N/C)CCO1: barrier 376 ± 9 kJ/mol, energy change 62 ± 3 kJ/mol  (loss of methane)

* * *

**NC(=O)C(CO)C[SiH3]**
→ N[C@H]1O[SiH2]C[C@@H]1CO: barrier 174 ± 2 kJ/mol, energy change -73 ± 2 kJ/mol
→ C=O.N/C(O)=C\C[SiH3]: barrier 180 ± 2 kJ/mol, energy change 185 ± 2 kJ/mol  (loss of formaldehyde)
→ N=C(O)C(CO)C[SiH3]: barrier 202 ± 2 kJ/mol, energy change 56 ± 2 kJ/mol  ([1,3] hydrogen shift)
→ N[C@H]1O[SiH2]C[C@H]1CO: barrier 202 ± 2 kJ/mol, energy change -80 ± 2 kJ/mol
→ N[C@]1(O)OC[C@H]1C[SiH3]: barrier 214 ± 2 kJ/mol, energy change 103 ± 2 kJ/mol
→ O=C1N[SiH2]CC1CO.[H][H]: barrier 251 ± 2 kJ/mol, energy change -18 ± 2 kJ/mol  (loss of hydrogen)
→ C=C(C[SiH3])C(N)=O.O: barrier 288 ± 2 kJ/mol, energy change 47 ± 2 kJ/mol  (loss of water)
→ N=C=O.OCCC[SiH3]: barrier 369 ± 2 kJ/mol, energy change 80 ± 2 kJ/mol  (loss of isocyanic acid)
→ C=O.NC(=O)CC[SiH3]: barrier 397 ± 2 kJ/mol, energy change 91 ± 2 kJ/mol  (loss of formaldehyde)

* * *

**CCC(C)OC=S**
→ C/C=C/C.O=CS: barrier 182 ± 2 kJ/mol, energy change 66 ± 2 kJ/mol
→ C=CCC.O=CS: barrier 187 ± 2 kJ/mol, energy change 77 ± 2 kJ/mol
→ CCC(C)SC=O: barrier 190 ± 2 kJ/mol, energy change -38 ± 2 kJ/mol  ([1,3] shift of a group)
→ C=CCC.OC=S: barrier 251 ± 2 kJ/mol, energy change 81 ± 2 kJ/mol
→ C[C@H]1CC[C@H](S)O1: barrier 301 ± 2 kJ/mol, energy change -19 ± 2 kJ/mol